Loss of hydrogen, calculated reaction energy and barrier (gas phase, electronic energies; products apart; closed-shell steps only; machine-learned potential)

(reaction energy, barrier; kcal/mol)
[BH3-][NH2+]CN>>BNCN.[H][H]  2.2 ± 0.3  42.4 ± 0.3
O[C@@H]1C[C@](O)(S)BNP1>>O[C@@H]1C[C@]2(O)SB2NP1.[H][H]  32.3 ± 0.6  46.4 ± 0.6
CO/C(=C(/N)O)C(C)C>>COC(C(=N)O)=C(C)C.[H][H]  19.9 ± 0.6  65.5 ± 0.6
C/C=C(Cl)/C(C)=C/O>>C=C(C=O)/C(Cl)=C/C.[H][H]  28.5 ± 0.6  66.1 ± 0.6
O[SiH](F)C1=NCCC1>>O[SiH](F)C1=CCC=N1.[H][H]  31.9 ± 0.6  66.7 ± 0.6
[BH3-][NH2+]CN>>[BH3-][NH2+]C=N.[H][H]  31.8 ± 0.3  110.7 ± 0.3